Loss of hydrogen chloride: 14 computed examples (gas phase, electronic energies; closed-shell steps only; ±0.03 eV)

(barrier; eV)
CP(CN)OC(C)(N)Cl>>CC(=N)OP(C)CN.Cl  0.57
C=C=C1CCPC1(S)Cl>>C=C=C1CCP=C1S.Cl  1.43
O=C1[C@](Cl)(C2C=C2)N[C@]1(F)Br>>Cl.O=C1C(C2C=C2)=NC1(F)Br  1.56
C/C=C(/C)C(C)(F)Cl>>C=C(F)/C(C)=C\C.Cl  1.96
CCC(O)C(=O)Cl>>CCC(O)=C=O.Cl  1.98
NOC(F)(Cl)C1CC1>>Cl.NOC(F)=C1CC1  2.05
C[C@H]1N=CO[C@@]1(Cl)C(=O)F>>Cc1ncoc1C(=O)F.Cl  2.06
CC(C)(Cl)CCCS>>C=C(C)CCCS.Cl  2.19
C[C@]1(Cl)OC[C@H]1O>>CC1OCC1=O.Cl  2.31
CCC(Cl)/C(Br)=C/F>>C/C=C/C(Br)=C/F.Cl  2.32
C[C@H](Cl)[C@@H]1C[C@@H]1Cl>>C=C[C@@H]1C[C@@H]1Cl.Cl  2.41
CC[C@](O)(C=N)[C@H](C)Cl>>C=CC(O)(C=N)CC.Cl  2.48
CO/C(Cl)=C/CS>>CO/C=C1/CS1.Cl  3.19
C[C@H]1CCC[C@H]1CCl>>C[C@H]1C[C@@H]2C[C@H]1C2.Cl  3.57